Computed reactions and their energies (gas phase, no zero-point energy; products apart; ±0.6 kcal/mol)

Reactions of CC/C=C1\OC(=O)C1=C=NS
→ CCC=C=O.O=C=C=C=NS: ΔE = +24.7 kcal/mol
→ CCC=C=C=C=NS.O=C=O: ΔE = +1.5 kcal/mol
→ CC/C=C1\OC(=O)C1=C=[NH+][S-]: ΔE = +23.5 kcal/mol

Reactions of C/C=N/C(CO)O/C=C\O
→ C[C@H](/N=C/CO)[C@@H](O)C=O: ΔE = -11.3 kcal/mol
→ C[C@H](/N=C\CO)[C@@H](O)C=O: ΔE = -8.8 kcal/mol
→ C=O.CC/N=C\O/C=C\O: ΔE = +20.4 kcal/mol
→ CC/N=C\CO.O=C=CO: ΔE = +34.0 kcal/mol
→ C=C(/N=C/C)O/C=C\O.O: ΔE = +11.7 kcal/mol
→ C=C/N=C/CO.O/C=C\O: ΔE = +19.0 kcal/mol

Reactions of NC(=O)C#CCO
→ N=C(O)C#CCO: ΔE = +11.1 kcal/mol
→ NC(O)=C=C1CO1: ΔE = +39.2 kcal/mol
→ NC(O)=C=C=CO: ΔE = +26.4 kcal/mol
→ NC(=O)/C=C/C=O: ΔE = -28.9 kcal/mol
→ NC(O)=C=CC=O: ΔE = +9.6 kcal/mol
→ C#CCO.N=C=O: ΔE = +15.3 kcal/mol
→ NC(=O)/C=C1\CO1: ΔE = -0.6 kcal/mol

Reactions of CS/C(O)=C(/O)CS
→ C[SH+]/C([O-])=C(/O)CS: ΔE = +35.5 kcal/mol
→ CSC(=O)C(O)CS: ΔE = -15.2 kcal/mol

Reactions of CC[C@H]1CCC(=S)O[C@@H]1NBr
→ CCC(/C=N\Br)CCC(O)=S: ΔE = -0.4 kcal/mol

Reactions of C=C/C(=C/C)P(N)O
→ C=C/C(=C/C)P([NH3+])[O-]: ΔE = +14.9 kcal/mol
→ CC1CC=C1P(N)O: ΔE = +6.7 kcal/mol
→ CC=C=CC.N=PO: ΔE = +30.1 kcal/mol
→ C=CC(C=C)=PO.N: ΔE = +29.0 kcal/mol
→ C=C/C(=C/C)P=N.O: ΔE = +39.2 kcal/mol

Reactions of CNC1=C(N)C1
→ C=C([C]N)NC: ΔE = -5.6 kcal/mol
→ CN=C=C(C)N: ΔE = -24.7 kcal/mol
→ C/N=C1/CC1=N.[H][H]: ΔE = +28.7 kcal/mol

Reactions of CC1=C(S)CC1N(C)C
→ C=C(S)/C(C)=C/N(C)C: ΔE = -4.1 kcal/mol
→ C=NC.CC1=CCC1S: ΔE = +19.4 kcal/mol

Reactions of CSC(Cl)(NO)OC=O
→ CS/C(Cl)=N/O.O=CO: ΔE = -3.7 kcal/mol
→ CS/C(=N/O)OC=O.Cl: ΔE = +1.2 kcal/mol
→ CS[C@]1(Cl)NO[C@H](O)O1: ΔE = -3.0 kcal/mol
→ CSC(O)(Cl)NOC=O: ΔE = -6.5 kcal/mol

Reactions of BC(=C)N1CN1
→ BC1=NCNC1: ΔE = -41.8 kcal/mol
→ BC(=C)[N-][NH+]=C: ΔE = +0.9 kcal/mol
→ C=[NH+]N1[BH2-]C1=C: ΔE = +7.4 kcal/mol
→ CC1=NC=[NH+][BH2-]1: ΔE = -79.2 kcal/mol

Reactions of N[C@H]1C[C@@H](O)CC1=O
→ C=C(O)C(N)CC=O: ΔE = +15.9 kcal/mol
→ N[C@H]1C[C@@H]2C[C@@]1(O)O2: ΔE = +22.8 kcal/mol
→ NC1C=CCC1=O.O: ΔE = +14.7 kcal/mol
→ N[C@H]1C[C@@H](O)C=C1O: ΔE = +9.0 kcal/mol
→ NC1=C(O)CC(O)C1: ΔE = +9.3 kcal/mol
→ CC(=O)C(N)CC=O: ΔE = +7.2 kcal/mol
→ CC(N)C(=O)CC=O: ΔE = +9.2 kcal/mol

Reactions of C=C1OBC(=O)OC1O
→ C=C1OBOC1O.[C-]#[O+]: ΔE = -25.1 kcal/mol
→ C=C(O[BH2-]C#[O+])C(=O)O: ΔE = +3.9 kcal/mol
→ C=C(C=O)OBC(=O)O: ΔE = +1.4 kcal/mol
→ O=C1BO/C(=C/O)CO1: ΔE = +7.2 kcal/mol